Lowest calculated barriers found (electronic energies, gas phase; relative to separate molecules; ±0.6 kcal/mol)

# CN1BC1N.FC1C[SiH2]1

| product | barrier (kcal/mol) | reaction energy (kcal/mol) | kind |
|---|---|---|---|
| C[N+]12[SiH2]CC(F)[BH-]1C2N | 4.4 | -73.4 |  |